Calculated barriers for different R in [R]C=CN ([1,3] hydrogen shift) (gas phase, electronic energies; closed-shell steps only; lowest routes found)

R = cyclobutyl: N/C=C/C1CCC1 → [NH3+]/C=[C-]/C1CCC1

| R | barrier (kcal/mol) | reaction energy (kcal/mol) |
|---|---|---|
| dimethylphosphino | 71.1 ± 0.4 | 63.6 ± 0.4 |
| difluoromethyl | 72.7 ± 0.4 | 65.1 ± 0.4 |
| 4-chlorophenyl | 71.9 ± 0.7 | 65.3 ± 0.7 |
| methoxy | 64.8 ± 0.4 | 60.2 ± 0.4 |
| cyclobutyl | 73.0 ± 0.5 | 68.4 ± 0.5 |
| H | 74.4 ± 0.2 | 69.0 ± 0.2 |
| mercapto | 66.5 ± 0.3 | 58.9 ± 0.3 |
| tert-butyl | 72.3 ± 0.5 | 68.1 ± 0.5 |
| bromo | 66.3 ± 0.3 | 59.5 ± 0.3 |
| chloro | 66.7 ± 0.3 | 60.5 ± 0.3 |
| methyl | 73.0 ± 0.3 | 68.7 ± 0.3 |
| amino | 64.3 ± 0.3 | 59.4 ± 0.3 |
| isopropenyl | 74.1 ± 0.4 | 69.8 ± 0.4 |